Ring closure (ring of 6): 5 computed examples (electronic energies, gas phase; closed-shell steps only; machine-learned potential)

barrier, reaction energy in kcal/mol
C=CCC(=O)C[O-] → O=C1C[CH-]COC1: 18.9 ± 0.3, +15.2 ± 0.3
O=C(C[O-])Cc1ccc(F)cc1 → O=C1COC2C=C(F)[CH-]C=C2C1: 19.7 ± 0.9, +15.7 ± 0.8
C#CCCC(=O)[C@H]([O-])[C@@H]1CO1 → [CH-]=C1CCC(=O)[C@@H]([C@@H]2CO2)O1: 21.0 ± 0.4, +15.3 ± 0.5
C#C/C=N\C(=O)CC(C)F → CC(F)CC1=NC=C=CO1: 32.6 ± 0.7, +21.4 ± 0.7
O=C(CBr)C([O-])c1ccc(F)cc1 → O=C(CBr)C1OC2(F)C=C[C-]1C=C2: 81.1 ± 0.9, +65.9 ± 1.0